Computed barriers and reaction energies (electronic energies, gas phase; products apart; closed-shell steps only)

CN(C)C(N(C)[OH:3])=[C:1]=C[SH:2] → CN(C)/C(N(C)[OH:3])=[CH:1]/C=[S:2] (rearrangement): broken S2–H4, O3–H5; formed C1–H5, O3–H4; ΔE = -116 ± 3 kJ/mol; activation energy 81 ± 3 kJ/mol

CN(C)C(=C=CS)[N:1]([CH3:2])[OH:3] → CN(C)C(=C=CS)[N:1]=[CH2:2].[OH2:3] (loss of water): broken N1–O3, C2–H4; formed O3–H4; ΔE = -92 ± 3 kJ/mol; activation energy 275 ± 3 kJ/mol

---

CS[CH2:1]NC=[C:2]=S → CS/[CH:1]=[NH+]/C=[CH:2]/[S-] ([1,4] hydrogen shift): broken C1–H3; formed C2–H3; ΔE = 15 ± 2 kJ/mol; activation energy 125 ± 2 kJ/mol

CSC[NH:1]C=C=[S:2] → CSC/[N:1]=C/[C][SH:2] ([1,4] hydrogen shift): broken N1–H3; formed S2–H3; ΔE = 143 ± 2 kJ/mol; activation energy 200 ± 2 kJ/mol

C[S:1][CH2:2][NH:3]C=C=S → C[SH:1].S=C=C[N:3]=[CH2:2] (loss of methanethiol): broken S1–C2, N3–H4; formed S1–H4; ΔE = 74 ± 2 kJ/mol; activation energy 220 ± 2 kJ/mol

CSC[NH:1]C=[C:2]=S → CSC/[N:1]=C/[CH:2]=S ([1,3] hydrogen shift): broken N1–H3; formed C2–H3; ΔE = -49 ± 2 kJ/mol; activation energy 229 ± 9 kJ/mol

---

C[C@@H:1](C=N)[C@@H:2]1CC[O:3]1 → C/[C:1](C=N)=[CH:2]/CC[OH:3] (rearrangement): broken C1–H4, C2–O3; formed O3–H4; ΔE = -46 ± 2 kJ/mol; activation energy 257 ± 2 kJ/mol

C[C@@H](C=N)[C@@H:1]1[CH2:2][CH2:3][O:4]1 → CC(C=N)[CH:1]=[O:4].[CH2:2]=[CH2:3] (retro-[2+2] cycloaddition): broken C1–C2, C3–O4; ΔE = 34 ± 2 kJ/mol; activation energy 276 ± 2 kJ/mol

C[C@@H](C=N)[C@@H:1]1[CH2:2][CH2:3][O:4]1 → CC(C=N)[CH:1]=[CH2:2].[CH2:3]=[O:4] (retro-[2+2] cycloaddition): broken C1–O4, C2–C3; ΔE = 55 ± 2 kJ/mol; activation energy 278 ± 2 kJ/mol

C[C@@H](C=N)[C@@H:1]1[CH2:2]C[O:3]1 → CC(C=N)/[CH:1]=[CH:2]/C[OH:3] (rearrangement): broken C1–O3, C2–H4; formed O3–H4; ΔE = -24 ± 2 kJ/mol; activation energy 373 ± 2 kJ/mol

C[C@@H:1]([C@H]1CCO1)[CH:2]=[NH:3] → C[CH2:1]C1CCO1.[CH:2]#[N:3] (loss of hydrogen cyanide): broken C1–C2, N3–H4; formed C1–H4; ΔE = 40 ± 2 kJ/mol; activation energy 434 ± 2 kJ/mol